Loss of ethane: 8 computed examples (gas phase, no zero-point energy; products apart; closed-shell steps only; machine-learned potential)

(reaction energy, barrier; kcal/mol)
CC[C@](N)(O)[C@@H](O)C(C)=O → CC.CC(=O)C(O)C(N)=O: -2 ± 1, 87 ± 1
CC[C@](C)(S)[C@@](C)(F)OC → CC.COC(C)(F)C(C)=S: 21 ± 1, 79 ± 1
CCC(C)/C=C(/Br)CF → C/C=C/C(Br)=C\F.CC: 19 ± 1, 76 ± 2
CC[C@H](N)[C@@H](N)CC → CC.CCC(N)C=N: 18 ± 1, 104 ± 1
CC[C@H](O)[C@@H](C)PC → CC.CPC(C)C=O: 10 ± 1, 88 ± 1
CCP(C)CCCO → C=PCCCO.CC: 29 ± 1, 98 ± 1
CC/C(NSC)=C(/C)[SiH3] → CC.CSN=C=C(C)[SiH3]: 24 ± 1, 109 ± 1
CC[C@H](O)[C@@H](C)PC → CC.CP/C(C)=C/O: 17 ± 1, 107 ± 1